[R]CC#N with phosphine (addition): computed barriers against R (electronic energies, gas phase; relative to separate molecules; closed-shell steps only; lowest routes found; ±0.6 kcal/mol)

R = acetamido: CC(=O)NCC#N.P → CC(=O)NCC(=N)P

R,barrier relative to R = H / kcal/mol,reaction energy / kcal/mol
trifluoromethoxy,-3.0,-11.1
amino,-2.1,-6.5
carboxymethyl,-1.3,-6.3
tert-butyl,-0.7,-1.6
dimethylphosphino,-0.7,-2.9
hydroxy,-4.0,-11.1
2-hydroxyethyl,0.4,-5.0
phenoxy,-2.7,-10.3
oxiranyl,-1.2,-5.3
mercapto,-2.3,-8.4
acetamido,-0.4,-8.9
acetoxy,-2.5,-9.2
dimethylamino,-2.4,-6.1
H,0.0,-3.7
methylsulfonyl,-0.3,-10.1
4-aminophenyl,-0.9,-6.0
methoxycarbonyl,-0.4,-7.9
methylthio,-2.0,-7.1
ethynyl,-1.2,-7.5
4-pyridyl,-0.7,-6.6
trimethylsilyl,-1.5,-3.0
(R = H: 54.7 kcal/mol)